Computed reactions, easiest found (gas phase, no zero-point energy; reactants and products apart; closed-shell steps only; from a machine-learned potential)

reaction, barrier, reaction energy (kcal/mol)
CB[C@@](C)([SiH3])C#C[C@H](C)CN -> CB(C)[C@H]([SiH3])C#C[C@H](C)CN | 48.7 ± 0.8 | -13.4 ± 0.8
CB[C@@](C)([SiH3])C#C[C@H](C)CN -> C=N.CBC(C)([SiH3])C=C=CC | 53.6 ± 0.8 | +25.9 ± 0.8
CB[C@@](C)([SiH3])C#C[C@H](C)CN -> C=C(C)C#CC(C)([SiH3])BC.N | 67.1 ± 0.8 | +11.4 ± 0.8
CB[C@@](C)([SiH3])C#C[C@H](C)CN -> CB[C@@](C)([SiH3])/C=C1/NC[C@H]1C | 78.6 ± 0.8 | -1.5 ± 0.8
CS[C@@H]1[C@H](Cl)S[C@]1(F)Cl -> CSC1=C(Cl)SC1Cl.F | 59.3 ± 0.6 | +12.2 ± 0.6
CS[C@@H]1[C@H](Cl)S[C@]1(F)Cl -> CS/C=C\Cl.FC(=S)Cl | 65.8 ± 2.1 | +21.4 ± 0.7
C=C=C1SCCC1C -> C=CCCSC#CC | 57.6 ± 0.6 | +21.5 ± 0.6
C=C=C1SCCC1C -> CC1C#CCSCC1 | 66.6 ± 2.1 | +19.6 ± 0.6
C=C=C1SCCC1C -> C=C=C(S)C(C)C=C | 73.8 ± 2.1 | +20.6 ± 0.6
C=C=C1SCCC1C -> C=CC(=S)C(C)C=C | 79.7 ± 2.1 | +5.4 ± 0.6
CC1=CC(C)(Cl)C(Cl)=C1 -> CC1=CC(Cl)(Cl)C(C)=C1 | 32.1 ± 0.7 | +1.4 ± 0.6
CC1=CC(C)(Cl)C(Cl)=C1 -> CC1=CC(Cl)=C(C)C1Cl | 34.9 ± 0.7 | -2.2 ± 0.6
CC1=CC(C)(Cl)C(Cl)=C1 -> CC1=CC(Cl)=C(Cl)C1C | 50.6 ± 0.6 | -0.8 ± 0.6
CC1=CC(C)(Cl)C(Cl)=C1 -> CC1=CC(C)(Cl)C=C1Cl | 52.0 ± 2.1 | -0.5 ± 0.6
CC1=CC(C)(Cl)C(Cl)=C1 -> C=C1C=C(C)C=C1Cl.Cl | 54.6 ± 0.6 | +13.5 ± 0.6
CC1=CC(C)(Cl)C(Cl)=C1 -> C=C1C=C(C)C(Cl)=C1.Cl | 55.9 ± 0.7 | +12.3 ± 0.6
C[C@@H]1C[C@]1(CS)[SiH](C)C -> CCC/C(=C\S)[SiH](C)C | 64.1 ± 0.6 | -7.9 ± 0.6
C[C@@H]1C[C@]1(CS)[SiH](C)C -> CCC/C(=C/S)[SiH](C)C | 72.0 ± 2.1 | -5.5 ± 0.6
C[C@@H]1C[C@]1(CS)[SiH](C)C -> C=CCC(CS)[SiH](C)C | 74.6 ± 2.1 | 0.0 ± 0.6
C[C@@H]1C[C@]1(CS)[SiH](C)C -> C=S.C[C@@H]1C[C@@H]1[SiH](C)C | 77.8 ± 0.7 | +28.8 ± 0.6
C[C@@]12N=CC[C@@H]1[SiH2]2 -> CC1=NC=CC1[SiH3] | 35.7 ± 0.5 | -19.8 ± 0.5
C[C@@]12N=CC[C@@H]1[SiH2]2 -> CC1=NCC=C[SiH2]1 | 37.7 ± 0.5 | -15.0 ± 0.5
C[C@@]12N=CC[C@@H]1[SiH2]2 -> CC1=NCCC=[SiH]1 | 44.5 ± 0.5 | +7.8 ± 0.5
NC1CCOC1.O=c1[nH]c(F)ns1 -> NC1CCOC1.O=C=N/C(F)=N\S | 31.5 ± 1.0 | +22.6 ± 0.9
NC1CCOC1.O=c1[nH]c(F)ns1 -> NC(=O)S/N=C(/F)NC1CCOC1 | 60.1 ± 1.0 | -9.3 ± 0.9
NC1CCOC1.O=c1[nH]c(F)ns1 -> N[C@@H]1COC[C@@H]1[C@@]1(O)NC(F)=NS1 | 80.0 ± 0.9 | +0.4 ± 0.9
C=C=C(C)C(O)C(=C)CC -> C=C(C=O)CC.CC#CC | 42.4 ± 0.4 | +7.1 ± 0.4
C=C=C(C)C(O)C(=C)CC -> C=C[C@@]1(C)O[C@H]1C(=C)CC | 55.9 ± 0.4 | -4.3 ± 0.4
C=C(C#CC(C)F)C(N)=O -> C=C(C#CC(C)F)C(=N)O | 50.5 ± 0.7 | +12.3 ± 0.7
C=C(C#CC(C)F)C(N)=O -> C=CC#CC(=C)C(N)=O.F | 65.4 ± 0.7 | +11.4 ± 0.7
C=C(C#CC(C)F)C(N)=O -> C=C=C=CC(C)F.N=C=O | 67.0 ± 0.7 | +27.0 ± 0.7
C=C(C#CC(C)F)C(N)=O -> CC(=C=C1CC1F)C(N)=O | 75.5 ± 0.7 | +19.3 ± 0.7
C=C(C#CC(C)F)C(N)=O -> C=CC#CC(C)F.N=C=O | 91.8 ± 0.8 | +19.4 ± 0.7
CCC(N)N(O)CC -> C/C=N\C(N)CC.O | 59.8 ± 0.6 | -23.4 ± 0.6
CCC(N)N(O)CC -> CC/N=C(/N)CC.O | 63.3 ± 0.6 | -33.3 ± 0.6
CCC(N)N(O)CC -> C/C=N/C(N)CC.O | 78.5 ± 0.6 | -27.4 ± 0.6
C=C(S)S.CNC#CN -> C=C(S)SC([C]N)NC | 9.6 ± 0.7 | -11.7 ± 0.6
C=C(S)S.CNC#CN -> CN=C=C(N)C(C)(S)S | 27.0 ± 0.6 | -39.7 ± 0.7
C=C1SC1C#CBr -> S=C1CC1C#CBr | 31.7 ± 0.5 | +8.9 ± 0.5
C=C1SC1C#CBr -> C=C=C(S)C#CBr | 67.2 ± 2.1 | +6.5 ± 0.5
C=C1SC1C#CBr -> C=C1S/C1=C\[C]Br | 74.5 ± 0.5 | +34.6 ± 2.1
C=C1SC1C#CBr -> C#CC(S)C#CBr | 75.5 ± 0.5 | +13.9 ± 0.5